Computed reactions and their energies (electronic energies, gas phase; reactants and products apart; closed-shell steps only; ±0.03 eV)

{"reactant": "C=C[C@H](CC)O[C@@H](N)CO", "reactions_ev": [{"product": "C=CC(O)CC.N=CCO", "reaction_energy": 0.7}, {"product": "CC[C@H]1CCN[C@@H](CO)O1", "reaction_energy": -0.57}, {"product": "C=C=CCC.NC(O)CO", "reaction_energy": 1.15}, {"product": "C=CC(CC)OC(=C)N.O", "reaction_energy": 0.37, "type": "loss of water"}]}

{"reactant": "C1[SiH2][C@H]2C[C@@H]12.C=C1CCPO1", "reactions_ev": [{"product": "C1C[C@H](C[Si@H]2C[C@@H]3C[C@@H]32)OP1", "reaction_energy": -1.3, "type": "addition"}, {"product": "C[C@@]1([Si@@H]2C[C@@H]3C[C@@H]32)CCPO1", "reaction_energy": -1.21, "type": "addition"}, {"product": "C1C[C@]2(CC[C@@H]3C[C@@H]3[SiH2]2)OP1", "reaction_energy": -1.59}, {"product": "C=C1CCPO[SiH2][C@H]2C[C@H]2C1", "reaction_energy": -2.39}]}

{"reactant": "CC1=C[C@](C)(F)[C@]1(C)O", "reactions_ev": [{"product": "C/C(O)=C(C)/C=C(\\C)F", "reaction_energy": -0.25, "type": "ring opening"}, {"product": "C[C@@]12O[C@]1(C)C[C@]2(C)F", "reaction_energy": 0.45}]}